C[Si](C)(Cl)CS(C)(=O)=O with 6 partners: lowest calculated barriers found (gas phase, electronic energies; reactants and products apart; closed-shell steps only)

- diazomethane → C=NN(CS(C)(=O)=O)[Si](C)(C)Cl (barrier 39.5 ± 0.8 kcal/mol, reaction energy -25.3 ± 0.8 kcal/mol)
- ozone → C[Si](C)(Cl)C(OOO)S(C)(=O)=O (barrier 27.3 ± 2.2 kcal/mol, reaction energy -39.7 ± 0.9 kcal/mol)
- ethanol → CC(O)S(C)(=O)(O)C[Si](C)(C)Cl (barrier 82.7 ± 0.8 kcal/mol, reaction energy 46.4 ± 0.8 kcal/mol)
- silane → C[Si](C)(Cl)C[SH](C)(=O)O[SiH3] (barrier 41.3 ± 0.7 kcal/mol, reaction energy 20.8 ± 0.7 kcal/mol)
- phosphine → C[Si](C)(P)CS(C)(=O)=O.Cl (barrier 61.2 ± 0.7 kcal/mol, reaction energy 21.4 ± 0.7 kcal/mol)
- hydroxylamine → C[Si](C)(Cl)CS(C)(=O)(O)NO (barrier 55.4 ± 0.8 kcal/mol, reaction energy 45.7 ± 0.8 kcal/mol)